Lowest calculated barriers found (gas phase, electronic energies; reactants and products apart; closed-shell steps only)

{
  "reactant": "C#CC(C)O.C=NOCO",
  "reactions_kcal_mol": [
    {
      "product": "C=NOCOC(=C)C(C)O",
      "barrier": 50.9,
      "reaction_energy": -31.4,
      "error": 0.7,
      "type": "addition"
    },
    {
      "product": "C=NOCOC/C=C(/C)O",
      "barrier": 69.1,
      "reaction_energy": -35.8,
      "error": 0.7
    }
  ]
}


{
  "reactant": "CSSC(C)Cl",
  "reactions_kcal_mol": [
    {
      "product": "CSC(C)SCl",
      "barrier": 43.9,
      "reaction_energy": 7.3,
      "error": 0.5
    },
    {
      "product": "C=CSSC.Cl",
      "barrier": 45.7,
      "reaction_energy": 19.0,
      "error": 0.4,
      "type": "loss of hydrogen chloride"
    },
    {
      "product": "C=CCl.CSS",
      "barrier": 60.6,
      "reaction_energy": 27.4,
      "error": 0.5
    },
    {
      "product": "CSSCCCl",
      "barrier": 68.6,
      "reaction_energy": 0.5,
      "error": 0.4
    }
  ]
}


{
  "reactant": "C#CCC(F)(S)PO",
  "reactions_kcal_mol": [
    {
      "product": "C#CCC(=[SH+])P[O-].F",
      "barrier": 32.6,
      "reaction_energy": 16.4,
      "error": 0.6,
      "type": "loss of hydrogen fluoride"
    },
    {
      "product": "C=C=C.OPC(F)=S",
      "barrier": 38.8,
      "reaction_energy": 18.9,
      "error": 0.6
    },
    {
      "product": "C#CCC(=S)PO.F",
      "barrier": 44.8,
      "reaction_energy": 6.4,
      "error": 0.6,
      "type": "loss of hydrogen fluoride"
    },
    {
      "product": "C#CC/C(S)=P/O.F",
      "barrier": 50.9,
      "reaction_energy": 5.5,
      "error": 0.6,
      "type": "loss of hydrogen fluoride"
    },
    {
      "product": "C#CC.OPC(F)=S",
      "barrier": 79.1,
      "reaction_energy": 17.5,
      "error": 2.1
    }
  ]
}


{
  "reactant": "NC[C@H]1C[C@@H]2CCC[C@H]1C2",
  "reactions_kcal_mol": [
    {
      "product": "C=C1C[C@@H]2CCC[C@H]1C2.N",
      "barrier": 74.5,
      "reaction_energy": 12.6,
      "error": 0.8,
      "type": "loss of ammonia"
    },
    {
      "product": "C1C[C@H]2CC[C@@H](C1)C2.C=N",
      "barrier": 109.5,
      "reaction_energy": 22.9,
      "error": 0.7
    },
    {
      "product": "C[C@H](CN)[C@@H]1CC=CCC1",
      "barrier": 113.0,
      "reaction_energy": 14.4,
      "error": 0.7
    }
  ]
}


{
  "reactant": "CC/C=C/C(C)SC",
  "reactions_kcal_mol": [
    {
      "product": "C/C=C\\CCC.C=S",
      "barrier": 45.0,
      "reaction_energy": 29.3,
      "error": 0.6
    },
    {
      "product": "CCC[C@H]1CS[C@H]1C",
      "barrier": 97.1,
      "reaction_energy": -1.8,
      "error": 0.6
    }
  ]
}


{
  "reactant": "C/C=C(/C(Cl)=N/Cl)[SiH](C)C",
  "reactions_kcal_mol": [
    {
      "product": "CC1C([SiH](C)C)=C(Cl)N1Cl",
      "barrier": 37.8,
      "reaction_energy": 17.3,
      "error": 0.7,
      "type": "ring closure (ring of 4)"
    },
    {
      "product": "C/C=C(/C=N/Cl)[Si](C)(C)Cl",
      "barrier": 63.8,
      "reaction_energy": -36.9,
      "error": 0.7
    },
    {
      "product": "C/C=C1/C(Cl)=NC[SiH]1C.Cl",
      "barrier": 65.0,
      "reaction_energy": -11.9,
      "error": 2.1,
      "type": "loss of hydrogen chloride"
    },
    {
      "product": "C/C=C(/C(C)=N/Cl)[SiH](C)Cl",
      "barrier": 76.7,
      "reaction_energy": -28.2,
      "error": 0.7
    },
    {
      "product": "C.C=CC(=[SiH]\\C)/C(Cl)=N/Cl",
      "barrier": 76.7,
      "reaction_energy": 48.1,
      "error": 0.7,
      "type": "loss of methane"
    }
  ]
}